Calculated reactions (electronic energies, gas phase; relative to separate molecules; closed-shell steps only; machine-learned potential)

reaction, barrier (eV)
BO.CC(=C=O)c1cccs1>>C/C(C=O)=C1\SC=CC1BO,0.69 ± 0.03
BO.CC(=C=O)c1cccs1>>BOC(=O)C(C)c1cccs1,1.78 ± 0.03
BO.CC(=C=O)c1cccs1>>CC(=C=O)C1(BO)C=CCS1,1.83 ± 0.03
BO.CC(=C=O)c1cccs1>>BOC1(C(C)=C=O)CC=CS1,2.11 ± 0.03
BO.CC(=C=O)c1cccs1>>BOC1(C(C)=C=O)C=CCS1,2.11 ± 0.03
BO.CC(=C=O)c1cccs1>>BO[C@@H]1C=C[C@@H](C(C)=C=O)S1,2.68 ± 0.03
CC1=C2OC[C@@H]1O[C@H]2O>>C[C@]12O[C@H]1CO/C2=C/O,0.41 ± 0.09
CC1=C2OC[C@@H]1O[C@H]2O>>CC1=CCO[C@@]12O[C@H]2O,0.64 ± 0.09
CSC(C)=C=O.N>>CSC(C)C(N)=O,1.58 ± 0.02
CSC(C)=C=O.N>>CSC(C)(N)[C]O,2.22 ± 0.02
NC#CC1(N)CCC=C(N)O1>>N=C(C#CN)CCCC(N)=O,1.06 ± 0.03
NC#CC1(N)CCC=C(N)O1>>NC(=O)C1CCC(N)=C=C1N,1.14 ± 0.03
NC#CC1(N)CCC=C(N)O1>>[NH-]C1=CCCC(N)(C#CN)[OH+]1,2.83 ± 0.03
NC#CC1(N)CCC=C(N)O1>>C#CN.N=C1CCC=C(N)O1,3.11 ± 0.03
C#[N+][O-].CC(=O)NCC=C=O>>CC(=O)NC/C=C1\OC=NO1,0.84 ± 0.03
C#[N+][O-].CC(=O)NCC=C=O>>CC(=O)NCC#CO/C=N\O,2.30 ± 0.03
CSC1(C)CCOCCS1>>CS/C(C)=C\COCCS,2.58 ± 0.03
CSC1(C)CCOCCS1>>CS/C(C)=C/COCCS,2.60 ± 0.09
CSC1(C)CCOCCS1>>C=C1CCOCCS1.CS,2.66 ± 0.09
CSC1(C)CCOCCS1>>CSC(C)CCOCC=S,2.94 ± 0.09
CSC1(C)CCOCCS1>>C=CSC(C)(CCO)SC,3.02 ± 0.03
C=C(C)[C@@H](C)[C@](C)(N)SN>>CC(=N)SN.CC=C(C)C,2.12 ± 0.03
C=C(C)[C@@H](C)[C@](C)(N)SN>>C=C(C)C(C)C(=C)N.NS,2.20 ± 0.03
C=C(C)[C@@H](C)[C@](C)(N)SN>>C[C@@H]1C(C)(C)NS[C@@]1(C)N,2.57 ± 0.03
C=C(C)[C@@H](C)[C@](C)(N)SN>>C[C@@H]1C(C)(C)N[C@]1(C)SN,2.94 ± 0.09
C=C(C)[C@@H](C)[C@](C)(N)SN>>C[C@@H]1[C@@H](C)CN[C@]1(C)SN,4.07 ± 0.03
C[BH-]1C(C#N)[S+]1C>>CSB(C)CC#N,1.97 ± 0.02
C[BH-]1C(C#N)[S+]1C>>C=[S+][BH-](C)C=C=N,2.07 ± 0.02
C[BH-]1C(C#N)[S+]1C>>C=[BH-][S+](C)C=C=N,2.82 ± 0.02
CS.O=C=CCCF>>CSC(=O)CCCF,1.31 ± 0.02
CS.O=C=CCCF>>CS/C(O)=C\CCF,1.36 ± 0.03
CS.O=C=CCCF>>C[S-].[O+]#CCCCF,1.66 ± 0.09
CS.O=C=CCCF>>CSC(C=O)CCF,1.88 ± 0.09
CS.O=C=CCCF>>CC(CCF)C(=O)S,2.66 ± 0.09
C#N.N#CCCC=C=O>>N#CC/C=C\C(=O)C=N,1.76 ± 0.03
C#N.N#CCCC=C=O>>N#CC/C=C/C(=O)C=N,1.78 ± 0.03
C#N.N#CCCC=C=O>>C=NC(=O)/C=C/CC#N,1.93 ± 0.03
C#N.N#CCCC=C=O>>N=CN=C=CCC=C=O,2.01 ± 0.03
C#N.N#CCCC=C=O>>C=NN=C=CCC=C=O,2.81 ± 0.03
CC1=CN[C@@H](C)[C@@]1(C)P>>CC1=C(C)[C@@H](P)N[C@H]1C,1.85 ± 0.03
CC1=CN[C@@H](C)[C@@]1(C)P>>CC1=C(C)C(C)N=C1.P,2.26 ± 0.03
CC1=CN[C@@H](C)[C@@]1(C)P>>C[C@@H]1NC[C@]2(C)P[C@]12C,2.81 ± 0.09
CC1=CN[C@@H](C)[C@@]1(C)P>>C=C[C@@](C)(P)[C@H](C)C=N,3.20 ± 0.03
CC1=CN[C@@H](C)[C@@]1(C)P>>CCN/C=C(/C)C(C)=P,3.35 ± 0.03
O=C(O)CC(=O)C(=O)S>>C=C(O)C(=O)S.O=C=O,1.39 ± 0.03
O=C(O)CC(=O)C(=O)S>>O=C(O)CC1(O)SC1=O,1.41 ± 0.03
O=C(O)CC(=O)C(=O)S>>O=C(O)CC(=O)C(O)=S,1.55 ± 0.03
O=C(O)CC(=O)C(=O)S>>O=C1CC(O)(O)OC1=S,1.75 ± 0.03
O=C(O)CC(=O)C(=O)S>>O=C1CC(O)(O)SC1=O,1.88 ± 0.03
O=C(O)CC(=O)C(=O)S>>O=C(S)C(=O)C=C(O)O,1.92 ± 0.03
O=C(O)CC(=O)C(=O)S>>O=C1CC(=O)C(O)(S)O1,2.03 ± 0.03